Computed reactions, easiest found (electronic energies, gas phase; reactants and products apart; closed-shell steps only; machine-learned potential)

**CNN=C=CC(C)Cl**

| product | barrier (kJ/mol) | reaction energy (kJ/mol) |
|---|---|---|
| C=N.CC(Cl)CC#N | 130 ± 3 | -117 ± 2 |
| C=CC=C=NNC.Cl | 194 ± 2 | 72 ± 2 |
| C/N=N/C=C/C(C)Cl | 219 ± 2 | -53 ± 2 |
| C/N=N/C=C\C(C)Cl | 229 ± 2 | -52 ± 2 |

* * *

**B/N=C(\C)N.C=C(NS)OC**

| product | barrier (kJ/mol) | reaction energy (kJ/mol) |
|---|---|---|
| BNC(C)(N)C/C(=N\S)OC | 73 ± 3 | -165 ± 3 |

* * *

**C/N=N/C1=C(Cl)CC1Cl**

| product | barrier (kJ/mol) | reaction energy (kJ/mol) |
|---|---|---|
| C=C(Cl)C(=C/Cl)/N=N/C | 146 ± 3 | -4 ± 3 |
| CN1N=C2[C@@H](Cl)C[C@]21Cl | 228 ± 3 | 127 ± 3 |
| C=NNC1=C(Cl)CC1Cl | 277 ± 3 | -5 ± 3 |
| C/N=N/C1=CC=C1Cl.Cl | 286 ± 3 | 224 ± 3 |
| CN/N=C1/C(Cl)=CC1Cl | 323 ± 3 | 5 ± 3 |
| CN/N=C1\C(Cl)=CC1Cl | 338 ± 3 | 12 ± 3 |

* * *

**O[C@@H](F)[C@H]1CC=NC1**

| product | barrier (kJ/mol) | reaction energy (kJ/mol) |
|---|---|---|
| F.O=CC1CC=NC1 | 187 ± 2 | 47 ± 2 |
| F[C@@H]1O[C@@H]2C[C@H]1CN2 | 221 ± 2 | -1 ± 2 |
| O[C@@H](F)[C@H]1C[C]NC1 | 328 ± 2 | 137 ± 2 |
| [C-]#[N+]C[C@H](C)[C@@H](O)F | 338 ± 2 | 63 ± 2 |
| C1=NCCC1.O=CF | 374 ± 2 | 41 ± 2 |
| C[C@H]1CN=CO[C@H]1F | 393 ± 2 | -7 ± 2 |

* * *

**C=C1[C@@H](O)[C@H]2SC[C@@]12SN**

| product | barrier (kJ/mol) | reaction energy (kJ/mol) |
|---|---|---|
| C=C(C=O)C1(SN)[CH-][SH+]C1 | 255 ± 3 | 207 ± 3 |

* * *

**C#C/N=C(/NC)C(O)(S)CC**

| product | barrier (kJ/mol) | reaction energy (kJ/mol) |
|---|---|---|
| C=C=N[C@@]1(NC)S[C@@]1(O)CC | 97 ± 3 | -6 ± 3 |
| C#C/N=C(/NC)C(=S)CC.O | 150 ± 3 | 50 ± 3 |
| C#C/N=C/NC.C/C=C(/O)S | 397 ± 9 | 108 ± 3 |